Isomers by computed energy, eV (electronic energies, gas phase; best shapes found; machine-learned potential, ±0.02 eV)

| isomer | energy |
|---|---|
| CS/C=C/CCl | 0.00 |
| CSC/C=C/Cl | 0.02 |
| C=CC(Cl)SC | 0.07 |

| isomer | energy |
|---|---|
| ClC1COCNN1 | 0.00 |
| ClCC1NNCO1 | 0.06 |
| C=NNC(Cl)CO | 0.28 |

| isomer | energy |
|---|---|
| C=C(/C=C\C)/C(=N/C)C(C)=S | 0.00 |
| C=N/C(C(C)=S)=C(C)/C=C\C | 0.03 |
| C=C[C@H]1C[C@@H]1/C(=N/C)C(C)=S | 0.31 |

| isomer | energy |
|---|---|
| C=CC(=C)C(=O)CCl | 0.00 |
| O=C(CCl)C1=CCC1 | 0.27 |
| C=CC(=C)/C(O)=C\Cl | 0.44 |